Calculated reaction energies (gas phase, electronic energies; products apart; closed-shell steps only; ±2 kJ/mol)

{
  "reactant": "CO/C(C)=N/C(=O)O",
  "reactions_kj_mol": [
    {
      "product": "C=C(N=C=O)OC.O",
      "reaction_energy": 122,
      "type": "loss of water"
    },
    {
      "product": "COC1COC(O)=N1",
      "reaction_energy": 84
    }
  ]
}